Substituent effects on [R]C=CC=O with water (addition), calculated (gas phase, electronic energies; relative to separate molecules; closed-shell steps only; lowest routes found; machine-learned potential)

R = methoxy: CO/C=C/C=O.O → COCC(O)C=O

| R | barrier (kJ/mol) | reaction energy (kJ/mol) |
|---|---|---|
| tert-butyl | 275 ± 2 | -39 ± 2 |
| methoxy | 309 ± 1 | -18 ± 1 |
| 4-(trifluoromethyl)phenyl | 263 ± 4 | -36 ± 4 |
| cyanomethyl | 253 ± 2 | -58 ± 2 |
| difluoromethyl | 250 ± 2 | -59 ± 2 |
| propargyl | 262 ± 1 | -52 ± 1 |
| 2-furyl | 271 ± 2 | -29 ± 2 |
| ethyl | 267 ± 1 | -39 ± 1 |
| acetoxy | 264 ± 2 | -41 ± 2 |